Lowest calculated barriers found (gas phase, no zero-point energy; products apart; from a machine-learned potential, ±0.4 kcal/mol)

reaction, barrier, reaction energy (kcal/mol)
FC(F)(F)OCO[SiH3]>>C=O.FC(F)(F)O[SiH3],40.2,13.4
FC(F)(F)OCO[SiH3]>>O=COC(F)(F)F.[SiH4],79.0,34.0
O=C(O)CO[SiH3]>>O=C1CO[SiH2]O1.[H][H],41.5,-10.9
O=C(O)CO[SiH3]>>OC1CO[SiH2]O1,48.4,-22.8
O=C(O)CO[SiH3]>>O=CCO[SiH2]O,52.7,-22.0
O=C(O)CO[SiH3]>>OC(O)=CO[SiH3],73.5,23.4
O=C(O)CO[SiH3]>>CO[SiH3].O=C=O,78.6,-6.5